Computed reactions and their energies (gas phase, electronic energies; reactants and products apart; closed-shell steps only; from a machine-learned potential, ±3 kJ/mol)

From C#CON=C=O.C=CNF

| product | reaction energy (kJ/mol) |
|---|---|
| C=C(C/C=N/F)ON=C=O | -287 |
| C#CO/N=C(/O)N(F)C=C | -67 |
| C#CONC(=O)N(F)C=C | -121 |

From C=CC(C)(C)C1(F)CNN1C

| product | reaction energy (kJ/mol) |
|---|---|
| C=CC(C)(C)/C(F)=N/C.C=N | -53 |